Calculated relative energies of isomers, kcal/mol (gas phase, no zero-point energy; best shapes found; machine-learned potential, ±0.6 kcal/mol)

| isomer | energy |
|---|---|
| CCCC(N)(O)NC | 0.0 |
| CCC(N)(CO)NC | 7.8 |
| CCC(N)([CH-]O)[NH2+]C | 70.1 |
| CCC([NH3+])([CH-]O)NC | 77.8 |

| isomer | energy |
|---|---|
| C/C=C/COC(=O)CC | 0.0 |
| C/C=C(\CC)OCC=O | 23.9 |
| CC[C@@]12OC[C@@H](O1)[C@H]2C | 27.7 |
| CCC1=C(C)C(CO)O1 | 32.5 |

| isomer | energy |
|---|---|
| FC1=CS[C@@H]2CCN[C@H]12 | 0.0 |
| F/C(C=S)=C1/CCCN1 | 1.4 |
| N=CCC1C=C(F)CS1 | 6.3 |
| FC1=C/SCCC/N=C\1 | 12.3 |
| C=N[C@@H]1C(F)=CS[C@@H]1C | 14.4 |
| FC(C=S)C1=CCCN1 | 15.3 |
| F[C@@H](C=S)[C@@H]1C=CCN1 | 18.9 |
| F/C(=C/S)C1C=CCN1 | 19.6 |
| F[C@@H]1[C]S[C@@H]2CCN[C@H]12 | 41.8 |

| isomer | energy |
|---|---|
| FC1=CC(C#CCl)=NNC1 | 0.0 |
| FC1C=NN=C(C#CCl)C1 | 3.8 |
| FC1C=C(C#CCl)N=NC1 | 10.8 |
| FC12CC(C#CCl)=NN1C2 | 15.1 |
| C=N/N=C(C#CCl)\C=C\F | 17.4 |
| FN1CC=CC(C#CCl)=N1 | 42.0 |

| isomer | energy |
|---|---|
| COCCc1ccccc1 | 0.0 |
| C1=C[C@@H]2CCOC[C@H]2C=C1 | 13.8 |
| COCC=C1C=CCC=C1 | 28.5 |
| COC1CC12C=CCC=C2 | 39.5 |

| isomer | energy |
|---|---|
| CN(C)COCC(N)=O | 0.0 |
| CN(C)COCC(=N)O | 12.1 |
| CN(C)CO/C=C(\N)O | 28.5 |